[3,3] sigmatropic shift, calculated (gas phase, electronic energies; closed-shell steps only; from a machine-learned potential)

(reaction energy, barrier; kJ/mol)
C#CCC1(C)OCC1=S>>C=C=CSC1=C(C)OC1  24 ± 3  138 ± 3
C=C[C@H](C)[C@@H]1N=C1O>>C/C=C/CN1C=C1O  179 ± 2  234 ± 2
C=C1SCC1(O)C(=O)C(=O)Br>>O=C=C(Br)OCC1=C(O)CS1  168 ± 3  247 ± 3
C=C=NC1CC1=O>>C=c1cnc(=C)o1  -196 ± 2  77 ± 2
CCC(C=S)N=C=N>>CC/C=C\SNC#N  26 ± 2  137 ± 2
N#CSC1(C#CCl)CS1>>S=C=NC(Cl)=C=C1CS1  -24 ± 3  135 ± 3
C=C1OC(=C=S)CC=C1N>>N/C1=C/CC#CSCC1=O  26 ± 3  162 ± 3
C=C1OC(=C=S)CC=C1N>>C=C=C(N)C1CC(=O)C1=S  47 ± 3  214 ± 3
CC(=C=S)OC/C=C(/C)F>>C=CC(C)(F)C(=S)C(C)=O  -101 ± 3  120 ± 3
S=C=C1N=CON1C(=S)Br>>S=C=C=NC1ON=C(Br)S1  63 ± 9  188 ± 9
CCC(C=S)N=C=N>>CC/C=C/SNC#N  21 ± 2  115 ± 2
C=C=NC1CC1=O>>N#CCOC1=CC1  19 ± 2  186 ± 2